Calculated reaction energies (gas phase, no zero-point energy; products apart; closed-shell steps only; machine-learned potential, ±2 kJ/mol)

From FC(F)(F)C1CCC1
1. C=C.C=CC(F)(F)F; energy change 111 kJ/mol
2. F.FC(F)=C1CCC1; energy change 144 kJ/mol
3. C=CCCC(F)(F)F; energy change -13 kJ/mol
4. C=CC(C)C(F)(F)F; energy change -13 kJ/mol
5. FC1CCCC1(F)F; energy change -29 kJ/mol
6. FCCCC=C(F)F; energy change 66 kJ/mol
7. F.FC1(F)[C@H]2CC[C@H]21; energy change 170 kJ/mol
8. F.FC1(F)[C@@H]2C[C@H]1C2; energy change 182 kJ/mol


From Nc1ccc(C2CCC2)cc1
1. N=C1C=CC(C2CCC2)=CC1; energy change 111 kJ/mol


From CS[C@H]1CC[C@H]1C=O
1. CSCCCC=C=O; energy change -13 kJ/mol
2. C=C(SC)C(C)C=O; energy change -28 kJ/mol